Calculated reactions, lowest barriers found (electronic energies, gas phase; reactants and products apart; closed-shell steps only)

Start: N=CC1(O)N=N1.O[C@@H]1[C@@H]2CS[C@H]12

| product | barrier (kJ/mol) | reaction energy (kJ/mol) | kind |
|---|---|---|---|
| N=CC(=O)N=N.O[C@@H]1[C@@H]2CS[C@H]12 | 164 ± 4 | -11 ± 4 |  |


Start: ONc1cnnnc1Cl

| product | barrier (kJ/mol) | reaction energy (kJ/mol) | kind |
|---|---|---|---|
| [O-]NC1=C(Cl)N=[N+]=NC1 | 204 ± 3 | 87 ± 3 | [1,4] hydrogen shift |
| O/N=C1/CN=NN=C1Cl | 317 ± 3 | 73 ± 3 | [1,3] hydrogen shift |
| O[N-]C1C=NN=[N+]=C1Cl | 325 ± 9 | 257 ± 9 | [1,2] hydrogen shift |
| O/N=c1\cn[nH]nc1Cl | 343 ± 3 | -24 ± 3 | [1,5] hydrogen shift |


Start: F[C@@H]1C[C@H]2O[C@@H]12.O=CC(=O)CCl

| product | barrier (kJ/mol) | reaction energy (kJ/mol) | kind |
|---|---|---|---|
| O/C=C(/CCl)O[C@H]1[C@@H](F)[C@@H]2O[C@H]12 | 235 ± 9 | 15 ± 4 | addition |
| O/C=C(/CCl)O[C@@]1(F)C[C@H]2O[C@H]21 | 238 ± 9 | -46 ± 4 | addition |
| O/C(=C\O[C@@]12C[C@@H](F)[C@@H]1O2)CCl | 245 ± 9 | -35 ± 4 | addition |